Computed reactions and their energies (electronic energies, gas phase; relative to separate molecules; ±0.8 kcal/mol)

# CC1C2=C1CC2.F[C@@H]1S[C@H]1Cl

| product | reaction energy (kcal/mol) | kind |
|---|---|---|
| C[C@@H]1[C@]23CC[C@@]12S[C@@H](Cl)[C@@H]3F | -101.4 |  |